Calculated barriers (gas phase, electronic energies; relative to separate molecules; closed-shell steps only; from a machine-learned potential)

reaction, barrier (kcal/mol)
CC(O)=C1CC1.SCN1COC1>>CC(O)(SCN1COC1)C1CC1  33.0 ± 0.9
CC(O)=C1CC1.SCN1COC1>>CC(O)C1(SCN2COC2)CC1  56.1 ± 0.8
CC(O)=C1CC1.SCN1COC1>>C[C@@H](O)C1([C@H]2OCN2CS)CC1  89.7 ± 0.8
CC1=NCC(C(C)C)=C(F)O1>>C=C(C(=O)F)C(C)C.CC#N  30.9 ± 0.8
CC1=NCC(C(C)C)=C(F)O1>>CC(C)C1=CN[C@@]2(C)O[C@@]12F  79.6 ± 0.8
CC1=NCC(C(C)C)=C(F)O1>>C=NC(C)=O.CC(C)C#CF  86.1 ± 0.8
CCN1C=NC(S)OS1>>CCN1C=[NH+]C([S-])OS1  29.4 ± 0.6
CCN1C=NC(S)OS1>>C=C.SC1NC=NSO1  62.4 ± 0.7
CCC(F)(CSN)ON>>CC/C(=C/SN)ON.F  49.3 ± 0.6
CCC(F)(CSN)ON>>CC/C(=C\SN)ON.F  50.8 ± 0.6
CCC(F)(CSN)ON>>CC/C(F)=C\SN.NO  69.5 ± 0.6
CCC(F)(CSN)ON>>CCC(F)(C=S)ON.N  71.3 ± 2.1
O=C1O[C@@H]2[C@@H](F)[C@@H]2O1>>O=C/C=C/F.O=C=O  46.2 ± 0.6
O=C1O[C@@H]2[C@@H](F)[C@@H]2O1>>O=c1occ(CF)o1  68.2 ± 0.6
O=C1O[C@@H]2[C@@H](F)[C@@H]2O1>>O=C1OC/C(=C\F)O1  69.9 ± 0.6
C=C(N)CC(C)(N)CCl>>C[C@@]1(CCl)C[C@](C)(N)N1  62.0 ± 0.6
C=C(N)CC(C)(N)CCl>>CC(=N)CC(C)(N)CCl  66.6 ± 0.6
C=C(N)CC(C)(N)CCl>>C=C(N)/C=C(/C)CCl.N  71.2 ± 0.6
C=C(N)CC(C)(N)CCl>>[CH-]=C([NH3+])CC(C)(N)CCl  77.6 ± 0.6
C=C(N)CC(C)(N)CCl>>C=C(N)CC(C)=N.CCl  83.1 ± 2.1
C=C(N)CC(C)(N)CCl>>C=C(C)N.CC(=N)CCl  100.7 ± 0.7